Isomers, calculated energies in kJ/mol (electronic energies, gas phase; best shapes found; ±2 kJ/mol)

| isomer | energy |
|---|---|
| CC1CPC(=O)N(C)C1 | 0 |
| CNC1=PCC(C)CO1 | 73 |
| C/N=C1/OCC(C)CP1 | 98 |
| C=C(C)CP/C(O)=N\C | 107 |
| C[C@H]1CO[C@@H]2N(C)P2C1 | 120 |
| CN=C=PCC(C)CO | 160 |

---

| isomer | energy |
|---|---|
| CC/C=C(\O)C#N | 0 |
| CC1C=C(O)C1=N | 73 |
| C/C=C/C(O)=C=N | 123 |
| C/C=C/C([O-])=C=[NH2+] | 155 |
| C/C=C/C1(O)C=N1 | 157 |
| CC/C=C(\[O-])C#[NH+] | 200 |
| C=CC1C(N)=C1O | 229 |

---

| isomer | energy |
|---|---|
| CCC(C)(C#N)CN | 0 |
| CCC(C)CNC#N | 34 |
| CCC1(C)CNC1=N | 57 |
| CCC1(C)CN=C1N | 63 |

---

| isomer | energy |
|---|---|
| CC(F)C1=NC(=N)N=N1 | 0 |
| CC(F)/C(N=N)=N/C#N | 63 |
| N=C=N[C@]1(N=N)C[C@@H]1F | 131 |
| CC(F)C1=NNN=C=N1 | 218 |